Calculated relative energies of isomers, kcal/mol (gas phase, electronic energies; best shapes found; ±0.6 kcal/mol)

CCC1CC(=O)N(S)C1 < C=C(CC)C/C(O)=N/S < CCC1C=C(O)N(S)C1 < CCC(/C=N/S)CC=O < CCC(C=C=O)CNS
0, 23, 25, 28, 36

CCC(=N)[SiH](O)C=N < CCC1=NNC[SiH]1O < CC[C@H]1N=NC[Si@H]1O < C/C=C1\NNC[SiH]1O < CC/C(N=N)=[Si](\C)O < CC/C(N=N)=[Si](/C)O < CCC1=[NH+]NC[SiH]1[O-] < CCC1=N[NH2+]C[Si-]1O < CCC#[N+][N-]C[SiH2]O
0, 3, 10, 17, 26, 31, 35, 42, 49